[1,3] hydrogen shift: 25 computed examples (gas phase, electronic energies; closed-shell steps only)

(barrier, reaction energy; kcal/mol)
- CC1=C(O)NO[C@H]1[C@@H](C)NP → CC1=C([O-])[NH2+]O[C@H]1[C@@H](C)NP: 47.7 ± 0.8, 12.2 ± 0.8
- NC(=O)/C=[O+]\CC(F)F → NC(O)=C=[O+]CC(F)F: 57.7 ± 0.7, 28.3 ± 0.7
- CC1CC(=O)C(C#N)=C1CN → CC1C=C(O)C(C#N)=C1CN: 78.5 ± 0.8, 13.2 ± 0.8
- NC(=O)SC(N)F → N=C(O)SC(N)F: 48.7 ± 0.5, 16.9 ± 0.5
- O=C=C1NNCC(=S)C1=O → O=CC1=NNCC(=S)C1=O: 55.6 ± 0.7, -12.4 ± 0.7
- CC1=C=C(C)C(N)=C1 → C=C1C=C(C)C(N)=C1: 31.8 ± 2.1, -60.2 ± 2.1
- CCN/N=C(/C)C#N → CC/N=N/C(C)C#N: 67.0 ± 0.6, 5.7 ± 0.6
- C=C(N)CC(C)(C)C → CC(=N)CC(C)(C)C: 62.8 ± 0.6, -3.6 ± 0.6
- NN(CO)[C@H](F)[C@H](S)N=O → NN(CO)[C@H](F)[C@H]([S-])[NH+]=O: 28.6 ± 0.7, 14.1 ± 0.7
- CC(=O)[NH2+]CC1=CCC1 → C=C(O)[NH2+]CC1=CCC1: 78.7 ± 0.7, 10.3 ± 0.6
- C/C=C/C(C)(CC)CC=N → C/C=C/C(C)(/C=C/N)CC: 90.9 ± 0.7, 1.9 ± 0.7
- CC(C)=CO/C(O)=C(\Cl)Br → CC(C)=COC(=O)C(Cl)Br: 45.8 ± 0.7, -23.9 ± 0.7
- CC[SiH2]/C(COC)=N/C → CC/[SiH]=C(\COC)NC: 54.0 ± 0.6, 17.1 ± 0.6
- C=C=C(F)C(C=O)C=O → C=C=C(F)/C(C=O)=C\O: 59.6 ± 0.6, -4.5 ± 0.6
- C/N=C/[C@H]1CC=CC[C@H]1C → CN/C=C1/CC=CCC1C: 71.4 ± 0.7, 5.1 ± 0.7
- CCC(=O)C(C)N(C)N → C/C=C(\O)C(C)N(C)N: 75.8 ± 0.6, 8.8 ± 0.6
- CO/C=C/NOC → COC/C=N/OC: 53.1 ± 0.5, -12.3 ± 0.5
- C=C(CO)CO → C/C(=C/O)CO: 75.3 ± 0.3, -6.5 ± 0.2
- C=CCC(=O)[S+](C)[BH2-]C → C=C/C=C(\O)[S+](C)[BH2-]C: 74.5 ± 0.7, 11.7 ± 0.6
- CC[SiH](C)/C(=C/N)SS → CC[Si@H](C)[C@@H](C=[NH2+])S[S-]: 36.7 ± 0.6, 13.4 ± 0.6
- NC1=NCCN=C1 → N=C1C=NCCN1: 48.2 ± 0.5, 0.1 ± 0.5
- [NH2+]=COCC=O → [NH2+]=CO/C=C/O: 68.6 ± 0.4, 10.6 ± 0.4
- C=C=NC(C)C(C)(C)C → C=C/N=C(/C)C(C)(C)C: 72.6 ± 0.7, -2.2 ± 0.6
- O=C1CN=C(CCO)C1=O → O=C1C(O)=CN=C1CCO: 83.4 ± 0.7, 8.8 ± 0.7
- C=C(N)C(N)=O → CC(=N)C(N)=O: 70.8 ± 0.4, -4.0 ± 0.4